Isomers by computed energy, eV (electronic energies, gas phase; best shapes found; ±0.03 eV)

C=C1CC(=N)C1=C  0.00
C=CC1=C(C=N)C1  0.99
C=CC(=C)C1=CN1  2.03

---

C[C@]12CC[C@](C)(C1)[Si@](C)(O)N2  0.00
CC1=N[Si](C)(O)C(C)(C)CC1  0.27
C=C1CCC(C)(C)[Si](C)(O)N1  0.27
C=C/C(C)=N\[Si](C)(O)C(C)C  1.13
C=C=N[Si](C)(O)C(C)(C)CC  1.27
C/C(CCC(C)C)=N/[Si](C)=O  1.63
CC#[N+][Si](C)([O-])C(C)(C)CC  2.06

---

C[C@H]1S[C@@H](CF)ON1C  0.00
C=CSC(CF)ONC  0.80
C=CS[C-](CF)O[NH2+]C  3.11

---

N=CCC1=CCNCC1  0.00
C=C(C=N)C(=C)CCN  0.51
C=C=C(CC=N)CCN  1.16